Calculated reaction energies (gas phase, no zero-point energy; products apart; machine-learned potential, ±0.8 kcal/mol)

{
 "reactant": "O[C@H](C[SiH3])[C@H](O)CCl",
 "reactions_kcal_mol": [
  {
   "product": "C=CC(O)CCl.O[SiH3]",
   "reaction_energy": -4
  },
  {
   "product": "O.OC(/C=C\\Cl)C[SiH3]",
   "reaction_energy": 18,
   "type": "loss of water"
  },
  {
   "product": "O.O/C(=C/C[SiH3])CCl",
   "reaction_energy": 13,
   "type": "loss of water"
  },
  {
   "product": "O.OC(/C=C/[SiH3])CCl",
   "reaction_energy": 16,
   "type": "loss of water"
  },
  {
   "product": "O.OC(/C=C/Cl)C[SiH3]",
   "reaction_energy": 17,
   "type": "loss of water"
  },
  {
   "product": "O.O/C(=C/CCl)C[SiH3]",
   "reaction_energy": 11,
   "type": "loss of water"
  },
  {
   "product": "C[SiH3].O=CC(O)CCl",
   "reaction_energy": 15
  },
  {
   "product": "O=CCCl.OCC[SiH3]",
   "reaction_energy": 23
  },
  {
   "product": "CCl.O=CC(O)C[SiH3]",
   "reaction_energy": 17,
   "type": "loss of chloromethane"
  }
 ]
}

{
 "reactant": "CC#C[C@H](O)[C@H](O)CB(O)O",
 "reactions_kcal_mol": [
  {
   "product": "CC=C=CO.O=CCB(O)O",
   "reaction_energy": 18
  },
  {
   "product": "C=C=C=CC(O)CB(O)O.O",
   "reaction_energy": 27,
   "type": "loss of water"
  },
  {
   "product": "C/C(O)=C1\\[C@H](O)[C@H]1CB(O)O",
   "reaction_energy": 9
  },
  {
   "product": "C/C=C1/O[C@@H]1[C@H](O)CB(O)O",
   "reaction_energy": 13
  }
 ]
}

{
 "reactant": "CC(=O)NC[C@H](O)[C@@H](O)NC(C)=O",
 "reactions_kcal_mol": [
  {
   "product": "CC(=N)O.CC(=O)NCC(O)C=O",
   "reaction_energy": 31
  },
  {
   "product": "CC(=O)NC[C@@H]1O[C@@](C)(O)N[C@@H]1O",
   "reaction_energy": 15
  },
  {
   "product": "CC(=O)N[C@H](O)[C@@H](O)C/N=C(\\C)O",
   "reaction_energy": 18,
   "type": "[1,3] hydrogen shift"
  },
  {
   "product": "CC(=O)NCC(O)C=O.CC(N)=O",
   "reaction_energy": 20
  },
  {
   "product": "CC(=O)NC=O.CC(=O)NCCO",
   "reaction_energy": 17
  },
  {
   "product": "C.CC(=O)N[C@H](O)[C@@H](O)CN=C=O",
   "reaction_energy": 21,
   "type": "loss of methane"
  }
 ]
}